Isomers, calculated energies in kcal/mol (gas phase, no zero-point energy; best shapes found; from a machine-learned potential, ±0.6 kcal/mol)

isomer,energy
C[C@H]1COCC(=S)[C@@H]1C,0.0
CC(C)C(C)C(=S)C=O,0.7
C=C(S)[C@H](C)[C@@H](C)C=O,4.5
C=C1SOC[C@H](C)[C@H]1C,10.9

isomer,energy
O=C1SCCCC1(O)NO,0.0
ONC1(O)CCCOC1=S,15.5
C=CCC(O)(NO)C(=O)S,18.6
C/C=C\C(O)(NO)C(=O)S,20.3

isomer,energy
C[C@H](CCl)[C@](C)(N)C=N,0.0
C[C@H](CCl)[C@]1(C)N[C@@H]1N,14.6
C[C@H](CCl)[C@](C)([NH3+])[C-]=N,64.3

isomer,energy
C=C1CC(C=O)=C1Br,0.0
C=C(C)C(Br)=C=C=O,3.1
CC1=C(Br)C(=C=O)C1,3.3
O=C=C1C[C@H]2C[C@@]12Br,15.2
CC1=C[C@H]2C(=O)[C@@]12Br,26.6
CC1=C(Br)C(C=O)=C1,32.7

isomer,energy
CC1CCC=C(CN)C1,0.0
C/C=C(\C=C(C)C)CN,17.5
C=C/C(=C\C(C)C)CN,20.5
CC(C)C1CC=C1CN,28.4

isomer,energy
O=C1CC=C(Br)C1=O,0.0
O=C1C=CC(Br)=C1O,7.0
O=C1C(O)=CC=C1Br,8.2
O=C=C(Br)/C=C\C=O,25.0